Calculated reaction energies (electronic energies, gas phase; reactants and products apart; closed-shell steps only; from a machine-learned potential, ±0.7 kcal/mol)

Reactions of CCO[C@@H](C)[C@H](O)/C(C)=N\N

| product | reaction energy (kcal/mol) |
|---|---|
| CCOC(C)/C=C(/C)N=N.O | 17 |

Reactions of CCCCCNC(C)CC

| product | reaction energy (kcal/mol) |
|---|---|
| C.CC/C=N/CCCCC | 12 |

Reactions of C=C1OC1S.OC1CSS1

| product | reaction energy (kcal/mol) |
|---|---|
| CC(=O)C=S.OC1CSS1 | -33 |
| C[C@@]1(O[C@@H]2CSS2)O[C@H]1S | -28 |
| S[C@@H]1O[C@@H]1CO[C@H]1CSS1 | -20 |